Computed barriers and reaction energies (gas phase, electronic energies; products apart; closed-shell steps only)

N[C@:1]12[CH2:2][C@H:3]1[N:4]2O → N[C:1](=[CH2:2])/[CH:3]=[N:4]\O (rearrangement): broken C1-N4, C2-C3; reaction energy -46 ± 1 kcal/mol, barrier 39 ± 1 kcal/mol

C1[C@H]2[C@:2]1([NH2:1])[N:3]2[OH:4] → C1C([N:3]=[O:4])[C-:2]1[NH3+:1] (rearrangement): broken C2-N3, O4-H5; formed N1-H5; reaction energy 33 ± 1 kcal/mol, barrier 48 ± 1 kcal/mol

CN1C[C@@H](F)NC[N:1]1[C@@H:2](F)[OH:3] → CN1CC(F)NC[NH:1]1.F[CH:2]=[O:3] (fragmentation): broken N1-C2, O3-H4; formed N1-H4; reaction energy 9 ± 1 kcal/mol, barrier 73 ± 1 kcal/mol

C[N:1]1C[C@@H](F)NCN1[C@H:2](O)F → C[NH+:1]1CC(F)NCN1[C-:2](O)F ([1,3] hydrogen shift): broken C2-H3; formed N1-H3; reaction energy 72 ± 1 kcal/mol, barrier 74 ± 1 kcal/mol

O[C@H](F)[N:3]1CN[C@H](F)C[N:2]1[CH3:1] → O[C@H](F)[NH:3]CN[C@H](F)C[N:2]=[CH2:1] (rearrangement): broken C1-H4, N2-N3; formed N3-H4; reaction energy -11 ± 1 kcal/mol, barrier 77 ± 1 kcal/mol

CN1N([C@H](O)F)C[NH:2][C@H](F)[CH2:1]1 → CN1N([C@H](O)F)C[NH2+:2][C@H](F)[CH-:1]1 (hydrogen shift): broken C1-H3; formed N2-H3; reaction energy 80 ± 1 kcal/mol, barrier 84 ± 1 kcal/mol

C/N=C(\[CH3:1])[S:2][N:3]=C=[CH:4]N → C/N=C1\[CH2:1][S:2]1.N[CH2:4]C#[N:3] (fragmentation): broken C1-H5, S2-N3; formed C1-S2, C4-H5; reaction energy -5 ± 1 kcal/mol, barrier 53 ± 2 kcal/mol

C/N=C(\C)SN=[C:1]=C[NH2:2] → C/N=C(\C)S/N=[CH:1]\C=[NH:2] ([1,3] hydrogen shift): broken N2-H3; formed C1-H3; reaction energy -15 ± 1 kcal/mol, barrier 54 ± 1 kcal/mol

CN[C:1]1(C)[NH:2]CCS[NH:3]1 → CN/[C:1](C)=[N:3]/SCC[NH2:2] (rearrangement): broken C1-N2, N3-H4; formed N2-H4; reaction energy 0 ± 1 kcal/mol, barrier 56 ± 1 kcal/mol

C[NH:1][C:2]1(C)NCCS[NH:3]1 → C[C:2]1=[N:3]SCCN1.C[NH2:1] (loss of methylamine): broken N1-C2, N3-H4; formed N1-H4; reaction energy 7 ± 1 kcal/mol, barrier 57 ± 1 kcal/mol

C[NH:1][C:2]1(C)NSCC[NH:3]1 → C/[N:1]=[C:2](/C)NSCC[NH2:3] (rearrangement): broken N1-H4, C2-N3; formed N3-H4; reaction energy 9 ± 1 kcal/mol, barrier 70 ± 1 kcal/mol

C[NH:1][C:2]1([CH3:3])NCCSN1 → C/[N:1]=[C:2]1/NCCSN1.[CH4:3] (loss of methane): broken N1-H4, C2-C3; formed C3-H4; reaction energy 11 ± 1 kcal/mol, barrier 82 ± 1 kcal/mol

CN[C:1]1(C)[NH:2]C[CH2:3][S:4][NH:5]1 → C([NH2:2])[CH:3]=[S:4].CN[C:1](C)=[NH:5] (fragmentation): broken C1-N2, C3-H6, S4-N5; formed N2-H6; reaction energy 16 ± 1 kcal/mol, barrier 83 ± 1 kcal/mol